Lowest calculated barriers found (gas phase, electronic energies; relative to separate molecules; from a machine-learned potential, ±0.8 kcal/mol)

reactant: C=NC1=NC1.CBCC(O)Cl
product: CBCC(O)(Cl)C/N=C1/CN1
barrier: 49.5 kcal/mol
reaction energy: -26.3 kcal/mol

reactant: C=NC1=NC1.CBCC(O)Cl
product: CB(C/N=C1\CN1)CC(O)Cl
barrier: 57.6 kcal/mol
reaction energy: -33.7 kcal/mol